Calculated reactions, lowest barriers found (electronic energies, gas phase; relative to separate molecules; closed-shell steps only; machine-learned potential)

Start: CN=C=C=C=CSN

| product | reaction energy (kJ/mol) | barrier (kJ/mol) | kind |
|---|---|---|---|
| C/N=C(/N)C#CC=S | -118 ± 2 | 150 ± 2 | [1,5] shift of a group |
| C=NC1=C=C1CSN | 97 ± 2 | 277 ± 2 |  |

Start: C=C1CCC(CS)=N1

| product | reaction energy (kJ/mol) | barrier (kJ/mol) | kind |
|---|---|---|---|
| CC1=NC2(CC1)CS2 | -10 ± 2 | 226 ± 2 |  |
| C=C1CC/C(=C\S)N1 | 16 ± 2 | 286 ± 2 | [1,3] hydrogen shift |
| CC1=NC(CS)=CC1 | -10 ± 2 | 313 ± 2 | [1,5] hydrogen shift |
| C=C(CC)/N=C1/CS1 | 105 ± 2 | 328 ± 2 |  |
| CC1=N/C(=C/S)CC1 | -15 ± 2 | 370 ± 2 | [1,5] hydrogen shift |

Start: C=C(S)ONC.S=C=C=C1CO1

| product | reaction energy (kJ/mol) | barrier (kJ/mol) | kind |
|---|---|---|---|
| CNO[C@@]1(S)CSC#C[C@]12CO2 | -36 ± 4 | 150 ± 4 | [4+2] cycloaddition |

Start: CC1CCOCCC1=O

| product | reaction energy (kJ/mol) | barrier (kJ/mol) | kind |
|---|---|---|---|
| C=CC(=O)C(C)CCO | 37 ± 2 | 273 ± 2 |  |
| CC1CCOCC=C1O | 50 ± 2 | 283 ± 2 | [1,3] hydrogen shift |
| CC1=C(O)CCOCC1 | 41 ± 2 | 290 ± 2 | [1,3] hydrogen shift |
| C=CC(C)C(=O)CCO | 37 ± 2 | 295 ± 2 |  |
| C=COCC/C(O)=C/C | 99 ± 2 | 295 ± 2 |  |
| C=COCCC(C)C=O | 82 ± 2 | 327 ± 2 |  |
| C/C=C/COCCC=O | 97 ± 2 | 333 ± 2 |  |
| CCC(=O)C(C)CC=O | -20 ± 2 | 455 ± 8 |  |

Start: CN1CCCNC1

| product | reaction energy (kJ/mol) | barrier (kJ/mol) | kind |
|---|---|---|---|
| C=NCCCNC | 68 ± 2 | 257 ± 2 |  |
| CN1C[CH-]C[NH2+]C1 | 302 ± 2 | 328 ± 2 | hydrogen shift |
| C=NCN(C)CC | 81 ± 2 | 465 ± 2 |  |
| CC1CNCN1C | 12 ± 2 | 505 ± 2 |  |
| C=NCNCCC | 55 ± 2 | 526 ± 2 |  |

Start: CS(=O)(=O)c1cc(-c2ccc(F)cc2)[nH]n1

| product | reaction energy (kJ/mol) | barrier (kJ/mol) | kind |
|---|---|---|---|
| C=S(=O)(O)c1cc(-c2ccc(F)cc2)[nH]n1 | 197 ± 5 | 267 ± 5 | [1,3] hydrogen shift |